Calculated reactions, lowest barriers found (gas phase, no zero-point energy; products apart; closed-shell steps only; from a machine-learned potential, ±0.6 kcal/mol)

Reactant: CSB(N)C(C)=C(C)C
Product: C=S.CC(C)=C(C)BN
Barrier: 69.7 kcal/mol
Reaction energy: 49.2 kcal/mol